Loss of ethane: 6 computed examples (electronic energies, gas phase; products apart; closed-shell steps only; machine-learned potential, ±0.6 kcal/mol)

barrier, reaction energy in kcal/mol
CC[SiH2]/C(=C\S)CC>>CC.CCC1=CS[SiH2]1  48.0  +2.4
C=C(S)C(C)(N)CC>>C=C(S)C(C)=N.CC  99.9  +11.8
CCC(O)OCp1s[nH]os1>>CC.O=COCp1s[nH]os1  86.2  +4.3
CC[SiH](O)CNC>>CC.CNC[SiH]=O  66.2  +42.1
CC/C(S)=C(/F)CC(C)F>>CC.CC(F)CC(F)=C=S  79.0  +35.2
CCC1(C)SCC=C1C>>CC.Cc1ccsc1C  74.7  +4.1